Calculated start, saddle point and product (gas phase, electronic energies; machine-learned potential, ±0.6 kcal/mol)

CN1C(=O)C[C@@H]2O[C@@H]21 → CN1CC(=O)CC1=O

Reactant (Å):
C -1.98 0.10 0.46
N -0.59 0.27 0.08
C -0.12 -0.21 -1.12
O -0.80 -0.57 -2.05
C 1.41 -0.22 -1.06
C 1.72 0.13 0.37
O 1.17 -0.81 1.32
C 0.45 0.40 1.03
H -2.11 -0.79 1.07
H -2.56 0.01 -0.45
H -2.32 0.97 1.02
H 1.77 -1.21 -1.35
H 1.81 0.51 -1.76
H 2.65 0.59 0.65
H 0.29 1.07 1.85

Transition state (Å), 42.3 kcal/mol above it:
C -2.02 0.48 0.31
N -0.64 0.04 0.16
C -0.06 -0.20 -1.15
O -0.71 -0.04 -2.15
C 1.37 -0.55 -0.93
C 1.68 -0.12 0.55
O 2.63 -0.68 1.19
C 0.29 0.04 1.08
H -2.48 -0.06 1.13
H -2.53 0.26 -0.62
H -2.05 1.55 0.50
H 1.50 -1.63 -0.95
H 2.01 -0.10 -1.69
H 1.73 1.05 0.50
H 0.06 0.22 2.12

Product (Å), at -22.2 kcal/mol:
C -1.86 0.72 0.15
N -0.52 0.23 0.02
C -0.05 -0.35 -1.13
O -0.69 -0.49 -2.15
C 1.39 -0.76 -0.90
C 1.69 -0.35 0.52
O 2.72 -0.49 1.12
C 0.43 0.28 1.11
H -2.39 0.19 0.95
H -2.37 0.56 -0.79
H -1.86 1.79 0.39
H 1.50 -1.84 -1.03
H 2.05 -0.27 -1.61
H 0.64 1.31 1.42
H 0.10 -0.28 1.98

Changing bonds at start, saddle and product (Å; atoms numbered as listed): C6–H14 1.08, 1.18, 2.16; O7–C8 1.44, 2.45, 2.42; C8–H14 2.24, 1.85, 1.09